Calculated reactions (gas phase, no zero-point energy; relative to separate molecules; closed-shell steps only)

Reactions of CP/C(O)=N\O.Cl/C(Br)=C1\CP1
1. C/P=C(\O)N(O)[C@@](Cl)(Br)[C@H]1CP1; barrier 97 ± 9 kJ/mol  (addition)
2. CPC(=O)N(O)[C@@]1([C@@H](Cl)Br)CP1; barrier 113 ± 4 kJ/mol  (addition)
3. CP[C@@](O)(N=O)[C@]1([C@H](Cl)Br)CP1; barrier 153 ± 4 kJ/mol  (addition)


Reactions of OC[N+]#CCC1=CC1
1. C=[O+]CC(=C)CC#N; barrier 119 ± 3 kJ/mol
2. C=C1[CH+]N(CO)[C]C1; barrier 181 ± 2 kJ/mol  ([1,5] shift of a group)


Reactions of FC1=C(Cl)CCC=N1
1. FC1=NC=CCC1Cl; barrier 180 ± 2 kJ/mol  ([1,5] hydrogen shift)
2. FC1=NCCC=C1Cl; barrier 187 ± 2 kJ/mol  ([1,5] hydrogen shift)
3. C=C/N=C(/F)C(=C)Cl; barrier 196 ± 2 kJ/mol  (ring opening)
4. FC1=NC[C@@H]2C[C@]12Cl; barrier 259 ± 2 kJ/mol
5. FC1=N[C@@H]2C[C@@H]2[C@@H]1Cl; barrier 294 ± 3 kJ/mol


Reactions of NC1=CCN1.O=N/C(S)=C/F
1. N[C@@]12NC[C@@H]1[C@H](F)C(S)=NO2; barrier 31 ± 3 kJ/mol  ([4+2] cycloaddition)
2. N=C1NC[C@@H]1[C@H](F)/C(S)=N\O; barrier 32 ± 3 kJ/mol  (addition)
3. NC1=[NH+]CC1.O=N/C([S-])=C/F; barrier 43 ± 3 kJ/mol  (hydrogen transfer between molecules)


Reactions of N[C@@H]1CN2N[C@@H]2C1=O
1. N[C@@H]1C=N[C@H](N)C1=O; barrier 239 ± 9 kJ/mol
2. N=CC(=O)C(N)C=N; barrier 297 ± 2 kJ/mol
3. O[C@@]12N[C@@H]1CN1N[C@@H]12; barrier 312 ± 2 kJ/mol
4. N.O=C1C=CN2NC12; barrier 314 ± 2 kJ/mol  (loss of ammonia)
5. N[C@@H]1CN2[C@@H]3N2[C@]13O; barrier 351 ± 2 kJ/mol
6. NC1CN2NC2=C1O; barrier 368 ± 2 kJ/mol  ([1,3] hydrogen shift)


Reactions of N#CNC=C=N.Nc1n[nH]cc1O
1. N#CN[C@@H](C=N)[C@@H]1NN=C(N)C1=O; barrier 98 ± 4 kJ/mol  (addition)


Reactions of O=C(OCl)C1=C(Cl)OCC1
1. O=C(Cl)C1(C(=O)OCl)CC1; barrier 210 ± 3 kJ/mol  ([1,3] shift of a group)
2. O=C=C1CCOC1(Cl)OCl; barrier 212 ± 3 kJ/mol  ([1,3] shift of a group)
3. C/C=C(\C(=O)Cl)C(=O)OCl; barrier 246 ± 3 kJ/mol


Reactions of C=C(O)OCCl.OC1=NNCO1
1. CC(=O)OCCl.OC1=NNCO1; barrier 76 ± 4 kJ/mol
2. OC1=NNCOC(O)(OCCl)C1; barrier 162 ± 4 kJ/mol